Computed reactions and their energies (electronic energies, gas phase; reactants and products apart; closed-shell steps only; from a machine-learned potential)

**C/C=C(\N)[C@H](Cl)[C@H](C)O**
- CC/C(N)=C/Cl.CC=O: ΔE 0.69 ± 0.03 eV
- C=C/C(N)=C/C(C)O.Cl: ΔE 0.78 ± 0.03 eV
- C=CC(Cl)/C(N)=C/C.O: ΔE 0.79 ± 0.03 eV
- C/C=C(\N)CCl.CC=O: ΔE 0.73 ± 0.03 eV

---

**CC(=O)/C(S)=C\N**
- C/C(O)=C(\S)C=N: ΔE 0.29 ± 0.02 eV
- CC(=O)C(=S)CN: ΔE 0.57 ± 0.02 eV
- C.N/C=C1/SC1=O: ΔE 1.71 ± 0.02 eV

---

**C#CC(C)(O)/C(C)=C/S**
- C=C1[C@](C)(O)[C@@]1(C)C=S: ΔE 0.08 ± 0.03 eV
- C=C1[C@@](C)(C=S)[C@@]1(C)O: ΔE 0.07 ± 0.03 eV
- C#C[C@](C)(O)[C@@H](C)C=S: ΔE 0.02 ± 0.03 eV
- C=C=C(C)O.CC#CS: ΔE 1.47 ± 0.03 eV
- C#C[C@]1(C)O[C@]1(C)CS: ΔE 0.32 ± 0.03 eV
- C#CC(=C)/C(C)=C/S.O: ΔE 0.31 ± 0.03 eV
- C=C1OC1(C)/C(C)=C/S: ΔE -0.02 ± 0.03 eV

---

**FC#CC(=C=CPF)N=C=S**
- F/C=C1C(/C=P\F)=C/1N=C=S: ΔE -0.76 ± 0.04 eV
- C#CC(=C=C(F)PF)N=C=S: ΔE -0.46 ± 0.03 eV

---

**C1COCNN1.O=C=CS**
- O/C(=C\S)C1COCNN1: ΔE -0.86 ± 0.03 eV

---

**CC(N)=C=C1C(=S)[SiH2]C1C=O**
- C=C(N)/C=C1\C(=S)[SiH2]C1C=O: ΔE -0.54 ± 0.03 eV
- CC(N)C#CC(=S)[SiH2]C=C=O: ΔE -0.18 ± 0.03 eV
- C/C(N)=C\C1=C(C=O)[SiH2]C1=S: ΔE -0.91 ± 0.03 eV

---

**C=C(Br)C(=O)C(=O)C(C)=O**
- CC(=O)C(=O)C1=C(Br)CO1: ΔE 1.01 ± 0.03 eV
- C=C1OC(C)(Br)C(=O)C1=O: ΔE -0.20 ± 0.03 eV
- C=C1OCC(Br)C(=O)C1=O: ΔE 0.06 ± 0.03 eV
- CC12OCC(Br)=C(O1)C2=O: ΔE 2.20 ± 0.03 eV
- C=C(O)C(=O)C(=O)C(=C)Br: ΔE 0.11 ± 0.03 eV

---

**CC1=C=COC(Cl)=N1**
- C#C/C(C)=N\C(=O)Cl: ΔE -1.27 ± 0.02 eV
- CC#CC=O.N#CCl: ΔE -0.04 ± 0.03 eV

---

**C[C@H]1[Si@@H](C)SCC1(C)C**
- CC([Si](C)=S)C(C)(C)C: ΔE 0.35 ± 0.03 eV
- C[SiH2]C(C)C(C)(C)C=S: ΔE 1.91 ± 0.03 eV
- C=C(C)CS[SiH](C)CC: ΔE 0.74 ± 0.03 eV

---

**C[C@H]1C[C@@]2(C)ONN12**
- CC(=O)CC(C)N=N: ΔE -2.61 ± 0.02 eV
- CC1=NC(C)C1.N=O: ΔE 0.06 ± 0.09 eV

---

**C[C@H](F)[C@@]1(C)NS1**
- C/C(=[NH+]\[S-])C(C)F: ΔE -0.15 ± 0.02 eV
- C[C@H]1SN[C@]1(C)F: ΔE -0.14 ± 0.02 eV
- C=C(SN)C(C)F: ΔE -0.09 ± 0.02 eV

---

**COB(C)OC**
- C=O.CBOC: ΔE 2.45 ± 0.02 eV
- C.COB1CO1: ΔE 1.88 ± 0.02 eV
- C.C=O.CB=O: ΔE 1.76 ± 0.02 eV